Lowest calculated barriers found (electronic energies, gas phase; products apart; closed-shell steps only; machine-learned potential)

N/N=C(/Cl)C(=S)C1CC1

| product | barrier (kJ/mol) | reaction energy (kJ/mol) |
|---|---|---|
| N=N/C(Cl)=C(\S)C1CC1 | 60 ± 3 | +34 ± 3 |
| C=C/C=C(S)/C(Cl)=N\N | 201 ± 9 | -16 ± 3 |
| C=CCC(=S)/C(Cl)=N\N | 237 ± 9 | -12 ± 3 |

---

C/C=C1\B[C@@H](C)[C@@]1(N)O

| product | barrier (kJ/mol) | reaction energy (kJ/mol) |
|---|---|---|
| C/C=C(N)/C(BO)=C/C | 41 ± 3 | -217 ± 3 |
| B/C(=C\C)C(N)(O)C=C | 86 ± 3 | +20 ± 3 |
| C/C=C(\BCC)C(N)=O | 87 ± 3 | -137 ± 3 |
| C/C=C1\BC(C)C1=N.O | 221 ± 3 | +42 ± 3 |

---

CCC(C)(C)C(C)(Br)CS

| product | barrier (kJ/mol) | reaction energy (kJ/mol) |
|---|---|---|
| Br.C=C(CS)C(C)(C)CC | 182 ± 3 | +79 ± 3 |
| C=S.CCC(C)(C)C(C)Br | 343 ± 3 | +100 ± 3 |
| CCC(C)(C)C(S)(Br)CC | 397 ± 3 | +7 ± 3 |
| C=C(C)CC.CC(Br)CS | 415 ± 3 | +75 ± 3 |

---

S=C=C=NC1(Cl)CNC1

| product | barrier (kJ/mol) | reaction energy (kJ/mol) |
|---|---|---|
| C=[NH+]C/C(Cl)=N\C#C[S-] | 125 ± 9 | +24 ± 9 |
| C=[NH+]C/C(Cl)=N/C#C[S-] | 136 ± 9 | +89 ± 9 |
| ClC1=CNC1.N#CC=S | 157 ± 9 | -23 ± 9 |
| [S-]C1=C=[N+]=C(Cl)CNC1 | 239 ± 9 | -16 ± 9 |

---

C[C@@H]1CC[C@H](CN)C1(C)C

| product | barrier (kJ/mol) | reaction energy (kJ/mol) |
|---|---|---|
| C=C1CCC(C)C1(C)C.N | 310 ± 3 | +49 ± 3 |

---

CCCC(N)CC(C)C

| product | barrier (kJ/mol) | reaction energy (kJ/mol) |
|---|---|---|
| CC/C=C\CC(C)C.N | 326 ± 3 | +59 ± 3 |
| C.C/C=C/C(N)CCC | 404 ± 9 | +79 ± 3 |
| CC(C)CC=N.CCC | 436 ± 3 | +70 ± 3 |
| CC(C)C.CC/C=C\N | 458 ± 3 | +77 ± 3 |